[1,4] shift of a group: 4 computed examples (electronic energies, gas phase; closed-shell steps only)

(barrier, reaction energy; kcal/mol)
- C=CSC(C)(O)F → C[C-](O)/[S+]=C\CF: 61.1 ± 0.5, +44.4 ± 0.5
- S=C=C1CC12CS2 → [C]1SSCC2=C1C2: 41.5 ± 0.5, +30.2 ± 0.5
- S=CN1CS1 → [S-][N+]1=CSC1: 23.1 ± 0.4, +0.3 ± 0.4
- CN/N=C(/C)OC → C/C([O-])=N/[NH+](C)C: 48.2 ± 2.1, -12.0 ± 0.5